Calculated start, saddle point and product (gas phase, no zero-point energy; from a machine-learned potential, ±0.5 kcal/mol)

CC(C)CC(=O)N(C)C → CC(C)/C=C(\O)N(C)C ([1,3] hydrogen shift)

24
reactant, positions in Å
C 0.638 0.361 -0.892
C 1.102 -0.626 0.160
O 1.633 -1.677 -0.172
N 0.867 -0.323 1.469
C 1.269 -1.261 2.496
C 0.294 0.909 1.962
C -0.872 0.294 -1.153
C -1.286 -1.093 -1.626
C -1.263 1.352 -2.176
H 0.930 1.381 -0.637
H 1.167 0.087 -1.804
H 0.407 -1.546 3.102
H 2.016 -0.809 3.150
H 1.687 -2.139 2.019
H -0.596 0.697 2.558
H 0.012 1.567 1.151
H 1.010 1.431 2.600
H -1.399 0.507 -0.218
H -1.000 -1.866 -0.914
H -2.365 -1.140 -1.771
H -0.805 -1.329 -2.577
H -0.735 1.182 -3.117
H -1.013 2.356 -1.829
H -2.332 1.320 -2.382

24
transition state, 67 kcal/mol above the reactant
C 0.490 0.531 -0.795
C 0.889 -0.424 0.230
O 1.335 -1.497 -0.357
N 0.904 -0.327 1.548
C 1.524 -1.339 2.384
C 0.291 0.795 2.230
C -0.974 0.456 -1.237
C -1.427 -0.951 -1.605
C -1.175 1.394 -2.421
H 0.772 1.561 -0.570
H 1.228 -0.792 -1.295
H 0.762 -1.889 2.937
H 2.194 -0.858 3.096
H 2.077 -2.028 1.756
H -0.443 0.432 2.950
H -0.200 1.431 1.502
H 1.049 1.370 2.763
H -1.637 0.806 -0.429
H -1.315 -1.652 -0.779
H -2.478 -0.945 -1.901
H -0.838 -1.330 -2.442
H -0.560 1.066 -3.260
H -0.880 2.414 -2.169
H -2.218 1.409 -2.736

24
product, 30 kcal/mol relative to the reactant
C -0.303 0.588 -0.268
C 0.418 -0.319 0.414
O 0.418 -1.670 0.201
N 1.296 0.035 1.446
C 2.210 -0.990 1.913
C 0.730 0.800 2.545
C -1.370 0.430 -1.321
C -1.656 -0.989 -1.805
C -1.033 1.318 -2.519
H -0.085 1.616 -0.009
H -0.054 -1.847 -0.613
H 1.715 -1.754 2.524
H 2.977 -0.509 2.517
H 2.688 -1.483 1.072
H 0.159 0.165 3.235
H 0.076 1.579 2.168
H 1.539 1.270 3.102
H -2.308 0.807 -0.897
H -1.967 -1.650 -0.995
H -2.464 -0.973 -2.534
H -0.788 -1.418 -2.318
H -0.106 0.986 -2.987
H -0.896 2.354 -2.209
H -1.828 1.289 -3.265

Bond lengths, start to saddle to product (Å; atoms in order): C1–H11 1.09, 1.60, 2.47; O3–H11 2.45, 1.18, 0.96


CC(C)C(=O)Cc1ccco1 → C=C1CC=CO1.CC(C)=C=O

23
reactant, positions in Å
C 1.452 -0.273 -0.583
C 0.805 -1.559 -0.062
O 2.640 -0.275 -0.816
C 0.604 0.967 -0.798
C 0.788 1.872 0.425
C 1.016 1.683 -2.076
C -0.534 -1.448 0.565
C -1.783 -1.773 0.149
C -2.673 -1.421 1.215
C -1.894 -0.910 2.196
O -0.585 -0.917 1.820
H 1.519 -2.021 0.618
H 0.719 -2.219 -0.928
H -0.443 0.666 -0.858
H 1.831 2.179 0.496
H 0.171 2.764 0.325
H 0.512 1.364 1.347
H 0.420 2.585 -2.207
H 2.067 1.961 -2.030
H 0.874 1.050 -2.951
H -2.037 -2.215 -0.799
H -3.741 -1.542 1.248
H -2.097 -0.524 3.178

23
transition state, 75 kcal/mol above the reactant
C 1.525 -0.362 -0.909
C 1.049 -1.670 0.174
O 2.404 -0.799 -1.636
C 0.829 0.830 -0.861
C 0.382 1.493 0.408
C 0.897 1.701 -2.083
C -0.215 -1.466 0.768
C -1.392 -1.042 0.012
C -2.322 -0.617 1.088
C -1.675 -0.738 2.247
O -0.387 -1.236 2.076
H 1.867 -1.832 0.869
H 1.026 -2.411 -0.618
H -0.930 -0.195 -0.612
H 1.041 2.343 0.618
H -0.634 1.892 0.346
H 0.445 0.843 1.278
H -0.051 2.217 -2.252
H 1.669 2.472 -1.971
H 1.141 1.118 -2.968
H -1.763 -1.747 -0.730
H -3.332 -0.266 0.965
H -1.942 -0.533 3.267

23
product, 41 kcal/mol relative to the reactant
C 1.808 0.161 -1.497
C 0.793 -2.424 0.668
O 2.388 -0.780 -1.878
C 1.152 1.220 -1.082
C 0.911 1.442 0.387
C 0.669 2.242 -2.075
C -0.310 -1.724 0.911
C -1.420 -1.302 -0.026
C -2.330 -0.559 0.913
C -1.781 -0.579 2.124
O -0.580 -1.247 2.187
H 1.493 -2.650 1.457
H 0.999 -2.767 -0.333
H -1.033 -0.670 -0.828
H 1.372 2.377 0.708
H -0.159 1.510 0.593
H 1.315 0.631 0.990
H -0.412 2.368 -2.000
H 1.131 3.210 -1.878
H 0.905 1.960 -3.099
H -1.902 -2.165 -0.486
H -3.266 -0.095 0.656
H -2.112 -0.164 3.059

Changing bonds at start, saddle and product (Å; atoms numbered as listed): C1–C2 1.53, 1.76, 3.52; C4–H14 1.09, 2.05, 2.90; C8–H14 2.96, 1.15, 1.09